Isomers by computed energy, kcal/mol (gas phase, no zero-point energy; best shapes found; machine-learned potential, ±0.7 kcal/mol)

| isomer | energy |
|---|---|
| C[Si@@]1(N)C[C@H](N)C=C1C#N | 0.0 |
| C=CCC1(C#N)C[Si]1(N)N | 16.7 |
| N#C[C@@]12C[C@@H](N)C[Si@]1(N)C2 | 24.4 |
| C[Si@]1(N)C[C@]1(C#N)CC=N | 30.8 |
| N#C[C@@H]1C[C@@H](N)C=[Si](N)C1 | 33.8 |
| C[C@]1(C#N)C[C@@H](N)C[Si]1=N | 37.6 |